Loss of methylamine, calculated reaction energy and barrier (gas phase, no zero-point energy; products apart; closed-shell steps only; from a machine-learned potential, ±0.5 kcal/mol)

reaction energy, barrier in kcal/mol
CCC(C)(O)NC → CCC(C)=O.CN: 9.3, 38.8
CN[C@H](N)[C@@](O)(F)/C=C/P → CN.N=CC(O)(F)/C=C/P: 22.2, 50.7
CNC(=O)P → CN.O=C=P: 24.3, 54.6
CNNC(CNF)C(C)=N → CC(=N)C(=N)CNF.CN: -11.4, 63.9
CNC(C)C(=S)CNS → C=CC(=S)CNS.CN: 21.1, 66.4
CCC(C)(O)NC → C=C(O)CC.CN: 21.0, 67.7
CCC(C)(O)NC → C/C=C(\C)O.CN: 21.0, 71.9